Computed activation energies (gas phase, no zero-point energy; from a machine-learned potential, ±3 kJ/mol)

product, barrier (kJ/mol)

From C=C1OC(O)[BH-]2[NH2+]C21CC
C=C1O[C@@H](O)B(N)[C@@H]1CC	145
CCC1(C(C)=O)[NH2+][BH-]1C=O	151
C=C(O)C1(CC)[NH2+][BH-]1C=O	192
C=C1OC(O)[BH2-][NH2+]/C1=C\C	289
C=CC1(CC)[NH2+][BH-]1C(=O)O	357

---

From N=CC12CB1C2
C=BC(=C)C=N	49

---

From C[C@@H](CN)[C@@H](C)N=N
C[C@@H](C=N)[C@@H](C)NN	205
C/C=N/N.C=CCN	240
CC(=[N+]=[N-])C(C)CN.[H][H]	245  (loss of hydrogen)
C[C@@H]1[C@@H](C)CNN1N	276
CCC(C)CN.N#N	395  (loss of nitrogen)
C=N.CCC(C)N=N	462